Easiest reactions found, calculated (gas phase, no zero-point energy; products apart; ±0.7 kcal/mol)

# C=C1C[C@H](C)N[C@](N)(O)C1
→ C=C1CC(=N)NC(C)C1.O: ΔE 8 kcal/mol; barrier 42 kcal/mol
→ C=C1CC(N)=NC(C)C1.O: ΔE 7 kcal/mol; barrier 43 kcal/mol
→ C=C(CC(N)=O)CC(C)N: ΔE -4 kcal/mol; barrier 48 kcal/mol
→ C=C(C)CC(C)NC(=N)O: ΔE 4 kcal/mol; barrier 54 kcal/mol
→ C=C1CC(O)=NC(C)C1.N: ΔE 7 kcal/mol; barrier 55 kcal/mol
→ C=C(C)CC(N)(O)/N=C/C: ΔE 15 kcal/mol; barrier 63 kcal/mol
→ C=CNC(N)(O)CC(=C)C: ΔE 20 kcal/mol; barrier 65 kcal/mol